Easiest reactions found, calculated (gas phase, electronic energies; relative to separate molecules; products apart, ions in contact; closed-shell steps only; machine-learned potential)

Reactant: CB1CC(O)=C(Cl)C1
Product: C[BH-]1C=C(Cl)C(=[OH+])C1
Reaction energy: 125 ± 2 kJ/mol
Barrier: 137 ± 2 kJ/mol

Reactant: CB1CC(O)=C(Cl)C1
Product: C=C(Cl)/C(O)=C\BC
Reaction energy: 105 ± 2 kJ/mol
Barrier: 170 ± 2 kJ/mol

Reactant: CB1CC(O)=C(Cl)C1
Product: CB1CC(=O)C(Cl)C1
Reaction energy: -22 ± 2 kJ/mol
Barrier: 295 ± 2 kJ/mol

Reactant: CB1CC(O)=C(Cl)C1
Product: CB(C)CC(Cl)=C=O
Reaction energy: 90 ± 2 kJ/mol
Barrier: 367 ± 2 kJ/mol

Reactant: C1=NNS1.NC1=C(N)NC1
Product: N=NCSC1(N)CNC1=N
Reaction energy: -177 ± 3 kJ/mol
Barrier: 25 ± 3 kJ/mol

Reactant: C1=NNS1.NC1=C(N)NC1
Product: N=C1NC[C@]1(N)[C@@H]1NNS1
Reaction energy: -106 ± 3 kJ/mol
Barrier: 107 ± 3 kJ/mol

Reactant: C=C1CC1N=S.CC/N=C/S
Product: C=C1C[C@H]1NS[C@@H](S)/N=C/C
Reaction energy: -128 ± 9 kJ/mol
Barrier: 73 ± 9 kJ/mol

Reactant: CN1CC(F)=N1.CP/C=C(\C)S
Product: CP[C@H](C(C)=S)[C@@]1(F)CN(C)N1
Reaction energy: -99 ± 4 kJ/mol
Barrier: 89 ± 4 kJ/mol

Reactant: C#CSC(N)(Cl)OC(=N)N
Product: C#CSC(=N)Cl.NC(N)=O
Reaction energy: -33 ± 3 kJ/mol
Barrier: 84 ± 3 kJ/mol

Reactant: C#CSC(N)(Cl)OC(=N)N
Product: C=C=S.N=C(N)OC(=N)Cl
Reaction energy: -11 ± 3 kJ/mol
Barrier: 130 ± 3 kJ/mol

Reactant: C#CSC(N)(Cl)OC(=N)N
Product: C#CSC(N)(O)Cl.N=C=N
Reaction energy: 76 ± 3 kJ/mol
Barrier: 222 ± 3 kJ/mol

Reactant: C#COC(C)C.N=C1CSCS1
Product: C=C(NC1=CSCS1)OC(C)C
Reaction energy: -166 ± 4 kJ/mol
Barrier: 148 ± 4 kJ/mol

Reactant: CC(C)(Cl)OC#CN
Product: C=C(C)Cl.NC=C=O
Reaction energy: -31 ± 2 kJ/mol
Barrier: 145 ± 2 kJ/mol

Reactant: CC(C)(Cl)OC#CN
Product: C=C(C)OC#CN.Cl
Reaction energy: 83 ± 2 kJ/mol
Barrier: 188 ± 2 kJ/mol

Reactant: CC(C)(Cl)OC#CN
Product: CC(C)(Cl)O[C]C=N
Reaction energy: 70 ± 2 kJ/mol
Barrier: 311 ± 3 kJ/mol

Reactant: FCS[C@]12C[C@H]1N2
Product: C=CC(=N)SCF
Reaction energy: -187 ± 2 kJ/mol
Barrier: 121 ± 2 kJ/mol

Reactant: FCS[C@]12C[C@H]1N2
Product: C=CN[C]SCF
Reaction energy: -52 ± 2 kJ/mol
Barrier: 137 ± 2 kJ/mol

Reactant: CCC(O)C(O)=C=C(C)O
Product: CCC(O)/C(O)=C/C(C)=O
Reaction energy: -155 ± 2 kJ/mol
Barrier: 160 ± 2 kJ/mol

Reactant: CCC(O)C(O)=C=C(C)O
Product: CC#CC(=O)C(O)CC.O
Reaction energy: 12 ± 2 kJ/mol
Barrier: 172 ± 2 kJ/mol

Reactant: CCC(O)C(O)=C=C(C)O
Product: CCC(O)C#CC(C)=O.O
Reaction energy: 33 ± 2 kJ/mol
Barrier: 177 ± 2 kJ/mol

Reactant: CCC(O)C(O)=C=C(C)O
Product: C/C(O)=C/C(O)=C/O.C=C
Reaction energy: 31 ± 2 kJ/mol
Barrier: 201 ± 2 kJ/mol

Reactant: CCC(O)C(O)=C=C(C)O
Product: CC(O)C#CO.CCC=O
Reaction energy: 128 ± 2 kJ/mol
Barrier: 242 ± 2 kJ/mol

Reactant: C#COC(=N)Cl.O/C(F)=N\CS
Product: C=C(OC(=N)Cl)N(CS)C(=O)F
Reaction energy: -275 ± 4 kJ/mol
Barrier: 117 ± 4 kJ/mol

Reactant: C#COC(=N)Cl.O/C(F)=N\CS
Product: C=C=O.N#CCl.O/C(F)=N\CS
Reaction energy: -85 ± 4 kJ/mol
Barrier: 133 ± 4 kJ/mol

Reactant: C#COC(=N)Cl.O/C(F)=N\CS
Product: N=C(Cl)O/C=C/N(CS)C(=O)F
Reaction energy: -266 ± 4 kJ/mol
Barrier: 152 ± 4 kJ/mol

Reactant: C#COC(=N)Cl.O/C(F)=N\CS
Product: N=C(Cl)O/C=C/C(O)(F)/N=C\S
Reaction energy: -208 ± 4 kJ/mol
Barrier: 159 ± 4 kJ/mol

Reactant: C#COC(=N)Cl.O/C(F)=N\CS
Product: N=C(Cl)O/C=C/C(O)(F)/N=C/S
Reaction energy: -215 ± 4 kJ/mol
Barrier: 171 ± 4 kJ/mol

Reactant: C[C@H]1OC[C@H](F)[C@@H]1Cl
Product: CC1=CC(F)CO1.Cl
Reaction energy: 38 ± 2 kJ/mol
Barrier: 266 ± 2 kJ/mol

Reactant: C[C@H]1OC[C@H](F)[C@@H]1Cl
Product: C[C@H]1OC=C[C@@H]1Cl.F
Reaction energy: 30 ± 2 kJ/mol
Barrier: 275 ± 2 kJ/mol

Reactant: C[C@H]1OC[C@H](F)[C@@H]1Cl
Product: C=C[C@@H](Cl)[C@@H](F)CO
Reaction energy: 48 ± 2 kJ/mol
Barrier: 289 ± 2 kJ/mol

Reactant: C[C@H]1OC[C@H](F)[C@@H]1Cl
Product: C[C@@H]1[C@@H](F)CO[C@H]1Cl
Reaction energy: -11 ± 2 kJ/mol
Barrier: 314 ± 2 kJ/mol

Reactant: C[C@H]1OC[C@H](F)[C@@H]1Cl
Product: CC1C=C(F)C[OH+]1.[Cl-]
Reaction energy: 256 ± 2 kJ/mol
Barrier: 356 ± 2 kJ/mol

Reactant: C[C@H]1OC[C@H](F)[C@@H]1Cl
Product: C[C@H]1OCC[C@@]1(F)Cl
Reaction energy: -9 ± 2 kJ/mol
Barrier: 371 ± 2 kJ/mol

Reactant: N=CO[C@H](F)[C@@H]1CC1=O
Product: O=CNCC(=O)/C=C/F
Reaction energy: -158 ± 3 kJ/mol
Barrier: 168 ± 9 kJ/mol

Reactant: N=CO[C@H](F)[C@@H]1CC1=O
Product: NC=O.O=C1C/C1=C\F
Reaction energy: 69 ± 3 kJ/mol
Barrier: 189 ± 3 kJ/mol

Reactant: N=CO[C@H](F)[C@@H]1CC1=O
Product: N=CO[C@H](F)[C@@H]1C=C1O
Reaction energy: 80 ± 3 kJ/mol
Barrier: 359 ± 3 kJ/mol